Addition: 10 computed examples (electronic energies, gas phase; relative to separate molecules; closed-shell steps only; machine-learned potential)

(barrier, reaction energy; kJ/mol)
C=[N+](C)[O-].O=C1C=C(C(=O)O)C(=O)N1 | CN(O)CC1=C(C(=O)O)C(=O)NC1=O | 128 ± 4 | -101 ± 4
C1=CCC=C1.COCCN=C=N | COCCNC(=N)C1C=C=CC1 | 404 ± 4 | 171 ± 9
N=C=NCB(O)O.c1ccoc1 | N#CN(CB(O)O)C1C=COC1 | 148 ± 4 | -16 ± 4
C=P.CCN=C=N | C/C=N/C(=N)CP | 102 ± 2 | -112 ± 2
N=C=NCCl.S | N=C(S)NCCl | 148 ± 2 | -93 ± 2
C=CCC1=CC(=O)NC1=O.NN | C=CCC1=C(O)NC(=O)C1NN | 313 ± 4 | 20 ± 4
C#CCCN=C=N.C=COC | COC(C)C=C=CCN=C=N | 164 ± 3 | -96 ± 3
C=CCN=C=N.Oc1ccccc1 | C[C@@H](CN=C=N)[C@H]1C=CC=CC1=O | 147 ± 4 | -34 ± 4
Br.N=C=NCC(F)F | N=C(Br)NCC(F)F | 57 ± 2 | -83 ± 2
C=P.N=C=NCCO | CPN(C#N)CCO | 71 ± 2 | -157 ± 2